Calculated reaction energies (gas phase, electronic energies; reactants and products apart; closed-shell steps only; machine-learned potential, ±0.8 kcal/mol)

reactant: C/C=N/[C@@H](C)[C@H](CC)OC=O
product: C/C=N/C(C)=C/CC.O=CO
reaction energy: 14.6 kcal/mol

reactant: C/C=N/[C@@H](C)[C@H](CC)OC=O
product: C/C=C/C(C)/N=C/C.O=CO
reaction energy: 16.5 kcal/mol

reactant: C/C=N/[C@@H](C)[C@H](CC)OC=O
product: C/C=N/C(C)C=O.CCC=O
reaction energy: 27.1 kcal/mol

reactant: C/C=N/[C@@H](C)[C@H](CC)OC=O
product: C/C=N/C(C)CCC.O=C=O
reaction energy: -17.2 kcal/mol

reactant: C/C=N/[C@@H](C)[C@H](CC)OC=O
product: C/C=N/[C@H]1C[C@H](O)O[C@H]1CC
reaction energy: 5.1 kcal/mol

reactant: C/C=N/[C@@H](C)[C@H](CC)OC=O
product: C[C@H]1[C@H](OC=O)[C@H](C)N[C@@H]1C
reaction energy: -10.3 kcal/mol

* * *

reactant: BC(=C)N.NCC(=O)CCl
product: BOC(CN)(CCl)C(=C)N
reaction energy: -43.8 kcal/mol

reactant: BC(=C)N.NCC(=O)CCl
product: BC(=C)NC(O)(CN)CCl
reaction energy: -9.3 kcal/mol

* * *

reactant: NC(=O)n1cnc(=O)s1.S=CC1=CC1
product: N=C(OC1(C=S)CC1)n1cnc(=O)s1
reaction energy: -22.2 kcal/mol

reactant: NC(=O)n1cnc(=O)s1.S=CC1=CC1
product: O=C(N[C@@H]1C[C@H]1C=S)n1cnc(=O)s1
reaction energy: -44.0 kcal/mol

reactant: NC(=O)n1cnc(=O)s1.S=CC1=CC1
product: NC(=O)N1SC2=N[C@@H]1[C@]1(C=S)C[C@@H]1O2
reaction energy: 24.5 kcal/mol

* * *

reactant: C#C[C@@H](C)[C@](N)(CC)CO
product: C=C=CC.CCC(=N)CO
reaction energy: 16.3 kcal/mol

reactant: C#C[C@@H](C)[C@](N)(CC)CO
product: C=C1OC[C@@](N)(CC)[C@@H]1C
reaction energy: -25.2 kcal/mol

reactant: C#C[C@@H](C)[C@](N)(CC)CO
product: C/C=C(\N)CO.C=C=CC
reaction energy: 20.9 kcal/mol

reactant: C#C[C@@H](C)[C@](N)(CC)CO
product: CC[C@]1(N)COC=C[C@H]1C
reaction energy: -26.0 kcal/mol

reactant: C#C[C@@H](C)[C@](N)(CC)CO
product: C=C1CC[C@](N)(CO)[C@@H]1C
reaction energy: -27.1 kcal/mol